Computed reactions, easiest found (electronic energies, gas phase; products apart; closed-shell steps only; from a machine-learned potential, ±0.8 kcal/mol)

{"reactant": "COP(C)(=O)OCc1cccs1", "reactions_kcal_mol": [{"product": "COP1(C)(O)OC1c1cccs1", "barrier": 61.3, "reaction_energy": 45.9}, {"product": "C=P(O)(OC)OCc1cccs1", "barrier": 66.8, "reaction_energy": 45.5, "type": "[1,3] hydrogen shift"}, {"product": "COP12(C)OC[C@@]13C=C[C@@H](O2)S3", "barrier": 80.7, "reaction_energy": 66.7}, {"product": "C=P1(OC)OCC2(CC=CS2)O1", "barrier": 83.1, "reaction_energy": 55.1}, {"product": "COP(C)O.O=Cc1cccs1", "barrier": 89.5, "reaction_energy": 50.0}, {"product": "C=P1(OC)OCC2SC=CC2O1", "barrier": 89.9, "reaction_energy": 55.8}, {"product": "C=O.C[PH](=O)OCc1cccs1", "barrier": 97.1, "reaction_energy": 46.0, "type": "loss of formaldehyde"}]}

* * *

{"reactant": "CC1(CCCl)CPO1", "reactions_kcal_mol": [{"product": "C=C(C)CCCl.O=P", "barrier": 37.4, "reaction_energy": 23.2, "type": "retro-[2+2] cycloaddition"}, {"product": "C=P.CC(=O)CCCl", "barrier": 60.1, "reaction_energy": 25.3, "type": "retro-[2+2] cycloaddition"}, {"product": "CCC1(C)CP(Cl)O1", "barrier": 65.0, "reaction_energy": -29.1}]}